Hydrogen transfer between molecules: 4 computed examples (gas phase, electronic energies; relative to separate molecules; products in contact; from a machine-learned potential)

reaction energy in kJ/mol
N=C1CCSS1.NOC1N=C1S → NOC1N=C1[S-].[NH2+]=C1CCSS1: -9 ± 4
C/N=C/N(C)O.CC(S)(Br)CS → CC([S-])(Br)CS.CN/C=[N+](/C)O: -30 ± 4
CC(=S)C1NP1.N=NC1SN1O → CC(=S)C1[NH+]=P1.[NH-]NC1SN1O: 105 ± 9
C=C=C1CC1=N.FC1(F)C2CN21 → C=CC1=C([NH-])C1.FC1(F)C2=[N+]1C2: 184 ± 9